Easiest reactions found, calculated (gas phase, no zero-point energy; reactants and products apart; closed-shell steps only; machine-learned potential)

reaction, barrier, reaction energy (eV)
CN(N)P(C#CF)CO>>C=O.CN(N)P=C=CF  1.63 ± 0.03  0.21 ± 0.03
CN(N)P(C#CF)CO>>C=NN.OCP=C=CF  1.74 ± 0.03  0.55 ± 0.03
CN(N)P(C#CF)CO>>C=P(=C=C(O)F)N(C)N  2.64 ± 0.03  0.24 ± 0.03
CN(N)P(C#CF)CO>>C=O.CN(N)PC#CF  3.32 ± 0.03  1.14 ± 0.03
O=C(C[SiH3])C(O)C1CCC1>>C=C.C=CC(O)C(=O)C[SiH3]  3.04 ± 0.09  1.02 ± 0.03
O=C(C[SiH3])C(O)C1CCC1>>O=C(C[SiH2]O)CC1CCC1  3.37 ± 0.03  -1.76 ± 0.03
O=C(C[SiH3])C(O)C1CCC1>>CCC/C=C(/O)C(=O)C[SiH3]  3.85 ± 0.03  -0.33 ± 0.03
O=C(C[SiH3])C(O)C1CCC1>>C1CCC1.O=CC(=O)C[SiH3]  4.08 ± 0.03  0.97 ± 0.03
C[C@](Cl)(Br)[C@]12CN[C@@]1(C)O2>>C/C(Cl)=C1/CNC(C)(Br)O1  1.36 ± 0.03  -1.53 ± 0.03
C[C@](Cl)(Br)[C@]12CN[C@@]1(C)O2>>Br.C=C(Cl)[C@]12CN[C@@]1(C)O2  2.02 ± 0.03  0.90 ± 0.03
C[C@](Cl)(Br)[C@]12CN[C@@]1(C)O2>>CC(=O)[C@]1([C@@](C)(Cl)Br)CN1  2.03 ± 0.03  -0.89 ± 0.03
C[C@](Cl)(Br)[C@]12CN[C@@]1(C)O2>>CC1=NC[C@@]1(O)[C@@](C)(Cl)Br  2.45 ± 0.03  -0.72 ± 0.03
C[C@](Cl)(Br)[C@]12CN[C@@]1(C)O2>>C[C@@]1(O)NC=C1[C@@](C)(Cl)Br  3.14 ± 0.03  -0.49 ± 0.03
C=NC(=O)O/C(C)=C(/C)N>>CC(=[NH2+])C1(C)CN=C([O-])O1  0.80 ± 0.03  0.41 ± 0.03
CC#CC(O)C(C)=O>>Cc1cc(O)c(C)o1  2.51 ± 0.01  -1.21 ± 0.02
CC#CC(O)C(C)=O>>C=C=C1[C@H](O)[C@]1(C)O  2.53 ± 0.01  1.45 ± 0.01
CC#CC(O)C(C)=O>>CC1=C=C(O)C(C)O1  2.86 ± 0.01  0.78 ± 0.01
CC#CC(O)C(C)=O>>C=C=C=CC(C)=O.O  2.90 ± 0.01  0.85 ± 0.02
CC#CC(O)C(C)=O>>CC(=O)C=C=C(C)O  2.97 ± 0.01  -0.17 ± 0.01
CC#CC(O)C(C)=O>>C=C=O.CC=C=CO  2.99 ± 0.02  1.32 ± 0.01
CC#CC(O)C(C)=O>>CC#C/C(O)=C(/C)O  3.04 ± 0.01  0.24 ± 0.01
CC#CC(O)C(C)=O>>CC#CC=O.CC=O  4.38 ± 0.01  0.91 ± 0.01
CC(=O)[C@H](O)[C@H]1CO1>>CC(=O)OC/C=C/O  2.28 ± 0.01  -1.00 ± 0.01
CC(=O)[C@H](O)[C@H]1CO1>>CC(=O)C(O)CC=O  2.53 ± 0.09  -0.96 ± 0.01
CC(=O)[C@H](O)[C@H]1CO1>>CC(=O)C(O)C(C)=O  2.70 ± 0.09  -1.24 ± 0.01
CC(=O)[C@H](O)[C@H]1CO1>>CC(=O)/C(O)=C/CO  2.77 ± 0.01  -0.80 ± 0.01
CC(=O)[C@H](O)[C@H]1CO1>>C=C(O)[C@H](O)[C@H]1CO1  3.12 ± 0.01  0.50 ± 0.01
CC(=O)[C@H](O)[C@H]1CO1>>C/C(O)=C(\O)C1CO1  3.12 ± 0.01  0.49 ± 0.01
CC(=O)[C@H](O)[C@H]1CO1>>CC(=O)[C@@H]1OC[C@H]1O  3.36 ± 0.02  0.03 ± 0.01
CC(=O)[C@H](O)[C@H]1CO1>>C1CO1.CC(=O)C=O  4.01 ± 0.02  1.03 ± 0.01
C[C@H]1[C@@H](C)[C@@H]1S.[SiH3]C#CC=S>>C[C@H]1[C@@H](C)[C@@H]1S/C([SiH3])=C/C=S  1.52 ± 0.03  -1.64 ± 0.03
C[C@H]1[C@@H](C)[C@@H]1S.[SiH3]C#CC=S>>C[C@H]1[C@H](S)[C@H]1CSC=C=C[SiH3]  2.38 ± 0.09  -0.76 ± 0.03
C[C@H]1[C@@H](C)[C@@H]1S.[SiH3]C#CC=S>>C[C@H]1[C@H](S)[C@]1(C)SC=C=C[SiH3]  2.45 ± 0.04  -0.85 ± 0.03
O=C(COC(F)(F)F)C(O)c1ccc(C(F)(F)F)cc1>>O[C@]1(COC(F)(F)F)O[C@H]1c1ccc(C(F)(F)F)cc1  2.42 ± 0.06  0.72 ± 0.06